Isomers by computed energy, kcal/mol (gas phase, electronic energies; best shapes found; ±0.4 kcal/mol)

| isomer | energy |
|---|---|
| C1CCPCC1 | 0.0 |
| CC1CCCP1 | 2.2 |
| C=PCCCC | 21.2 |
| C=CCCCP | 24.6 |